Computed activation energies (gas phase, electronic energies; machine-learned potential, ±0.5 kcal/mol)

{
  "reactant": "N[C@H]1[C@H]2CON1C2",
  "reactions_kcal_mol": [
    {
      "product": "C=CC/[N+]([O-])=C/N",
      "barrier": 39.9
    }
  ]
}